Calculated relative energies of isomers, kcal/mol (gas phase, electronic energies; best shapes found; ±0.6 kcal/mol)

CC#CC(F)=P  0
CC1=C2C(F)P12  21
CC1C2=C(F)P21  27
CC1=C2C(F)=[PH]12  47

CCOCC(C)C(=O)OC  0
CCCOC(C)C(=O)OC  2
CO[C@@]1(O)[C@H](C)CO[C@H]1C  10

C1CB2CCCC2C1  0
C=C1CCCB1CC  6
C=CCC(=C)BCC  32
C=C=CCCBCC  42

CC1(N)CONC1=O  0
CC1(N)CON=C1O  3
C[C@@]12CO[NH2+][C@]1([O-])N2  50

C=C/C(C)=C/[SiH2]CC  0
C=C[SiH2]/C=C(\C)CC  3
C=C/C(C)=C/C(C)[SiH3]  8
CC[C@]1(C)[C@@H]2[C@H](C)[Si@H]21  16
C/C=C(/C)[C@@H]1[SiH2][C@H]1C  19

CSCC(=N)C(C)=O  0
C=C(O)C(=N)CSC  8
C=C([O-])C(=[NH2+])CSC  25